Loss of propene, calculated (gas phase, electronic energies; products apart; closed-shell steps only; from a machine-learned potential)

reaction energy in kcal/mol
CCCOC1=CCN=CC1F → C=CC.O=C1CCN=CC1F: 11.4 ± 0.8
CC(C)CCC(C)C → C=CC.CCC(C)C: 23.9 ± 0.3
C=CCN(CC)N[SiH3] → C=CC.CC/N=N\[SiH3]: 27.1 ± 0.6
CC(C)C1CCC=N1 → C1=NCCC1.C=CC: 27.3 ± 0.6
C=NC(N)C(C)C → C/N=C/N.C=CC: 15.7 ± 0.5
C=NC(N)(C(=C)C)C(C)C → C=CC.C=NC(=N)C(C)C: 14.4 ± 0.7
C=CCC(S)(CC)C(=S)OC → C=CC.CCC(=S)C(=S)OC: 20.6 ± 0.8
C=CB(O)COC(=C)C → C=CB(O)C=O.C=CC: 17.8 ± 0.7
C=CN(CCC)C(N)=O → C/C=N/C(N)=O.C=CC: 18.9 ± 0.6
C=C(O)C(=C=NC)C(C)C → C=CC.CN=C=C=C(C)O: 34.4 ± 0.7